Calculated reactions, lowest barriers found (gas phase, electronic energies; products apart; closed-shell steps only)

reaction, barrier, reaction energy (kcal/mol)
S=C1N=CCC=C1C(Br)CBr>>BrC[C@@H](Br)[C@@]12SC1=N[C@@H]1C[C@@H]12  55.1 ± 0.8  54.4 ± 0.8
S=C1N=CCC=C1C(Br)CBr>>Sc1ncccc1C(Br)CBr  55.7 ± 0.8  -24.7 ± 0.8
S=C1N=CCC=C1C(Br)CBr>>C#N.C=CC(=C=S)C(Br)CBr  64.9 ± 0.8  36.2 ± 0.8
S=C1N=CCC=C1C(Br)CBr>>S=C1N[C@@H]2C[C@@H]2/C1=C(\Br)CBr  87.3 ± 0.8  3.8 ± 0.8
S=C1N=CCC=C1C(Br)CBr>>[S-]C1=C(C(Br)CBr)CCC#[N+]1  99.5 ± 2.2  56.3 ± 2.2
C=CN(CC)C(CC)NCC>>C=CN(/C=N\CC)CC.CC  84.8 ± 2.1  11.8 ± 0.8
C=CN(CC)C(CC)NCC>>C=CN(/C=N/CC)CC.CC  94.7 ± 0.8  5.2 ± 0.8
CB1N=C(C)[C@@H]2COCN[C@H]12>>C[BH-]1N=C(C)C23COC[NH+]2C13  89.5 ± 0.8  44.0 ± 0.8